Calculated reaction path (electronic energies, gas phase; from a machine-learned potential, ±0.6 kcal/mol)

CC(C)/C=C(/N)Br → Br.CC(C)C=C=N (loss of hydrogen bromide)

Reactant (Å):
C -1.652 1.021 -0.582
C -0.173 0.754 -0.316
C 0.408 1.820 0.613
C 0.001 -0.600 0.291
C 0.716 -1.627 -0.159
N 0.822 -2.855 0.519
Br 1.699 -1.488 -1.817
H -2.223 0.978 0.347
H -1.789 2.011 -1.015
H -2.068 0.284 -1.268
H 0.365 0.787 -1.263
H 0.310 2.809 0.165
H 1.462 1.636 0.814
H -0.124 1.829 1.566
H -0.514 -0.789 1.228
H 1.772 -3.017 0.828
H 0.569 -3.625 -0.086

Transition state (Å), 33.3 kcal/mol above it:
C -1.416 0.983 -0.686
C -0.040 0.739 -0.074
C 0.367 1.846 0.891
C -0.076 -0.588 0.644
C 0.511 -1.660 0.220
N 1.122 -2.765 0.098
Br 0.148 -1.905 -2.550
H -2.180 1.034 0.092
H -1.414 1.928 -1.226
H -1.662 0.184 -1.384
H 0.686 0.654 -0.881
H 0.388 2.800 0.368
H 1.354 1.667 1.316
H -0.349 1.928 1.711
H -0.731 -0.710 1.502
H 1.989 -2.934 0.586
H 0.882 -3.278 -0.764

Product (Å), at 17.2 kcal/mol:
C -1.259 1.121 -0.652
C 0.023 0.774 0.099
C 0.318 1.805 1.183
C -0.094 -0.608 0.695
C 0.685 -1.600 0.348
N 1.319 -2.546 -0.122
Br -0.432 -3.044 -2.940
H -2.107 1.138 0.035
H -1.179 2.106 -1.112
H -1.466 0.388 -1.430
H 0.852 0.764 -0.612
H 0.403 2.802 0.751
H 1.246 1.575 1.706
H -0.488 1.826 1.918
H -0.858 -0.800 1.437
H 2.202 -2.754 0.336
H 0.412 -3.024 -1.776

Changing bonds at start, saddle and product (Å; atoms numbered as listed): C5–Br7 1.93, 2.81, 3.76; N6–H17 1.01, 1.03, 1.94; Br7–H17 2.97, 2.37, 1.44


C/C=C(\N)N(C)/C=C/N → C/C=C(\[NH-])[NH+](C)/C=C/N ([1,3] hydrogen shift)

Reactant (Å):
C 1.504 0.438 2.736
C 0.630 0.105 1.567
C 0.746 0.711 0.375
N 1.656 1.752 0.147
N 0.043 0.308 -0.781
C -0.915 1.263 -1.303
C -0.351 -1.038 -0.831
C -1.513 -1.500 -1.307
N -1.864 -2.870 -1.323
H 1.091 1.243 3.349
H 2.491 0.756 2.397
H 1.632 -0.424 3.389
H -0.145 -0.639 1.679
H 1.645 2.488 0.831
H 1.648 2.099 -0.796
H -0.516 2.268 -1.210
H -1.104 1.056 -2.355
H -1.867 1.217 -0.760
H 0.401 -1.720 -0.457
H -2.292 -0.840 -1.658
H -1.077 -3.468 -1.121
H -2.267 -3.151 -2.204

Transition state (Å), 48.2 kcal/mol above it:
C 0.817 0.869 2.995
C 0.198 0.506 1.680
C 0.779 0.785 0.500
N 1.895 1.355 -0.010
N 0.146 0.414 -0.805
C -1.031 1.220 -1.125
C 0.032 -0.997 -1.011
C -1.058 -1.614 -1.471
N -1.192 -2.999 -1.582
H 0.239 1.628 3.528
H 1.821 1.267 2.853
H 0.898 0.004 3.654
H -0.751 -0.014 1.666
H 2.561 1.792 0.609
H 1.219 0.949 -1.138
H -0.775 2.258 -0.930
H -1.284 1.094 -2.175
H -1.875 0.931 -0.502
H 0.928 -1.535 -0.733
H -1.950 -1.059 -1.727
H -0.321 -3.503 -1.524
H -1.722 -3.293 -2.386

Product (Å), at 38.4 kcal/mol:
C 0.895 0.621 2.899
C 0.369 0.266 1.541
C 0.867 0.887 0.439
N 1.762 1.804 0.127
N 0.238 0.472 -0.894
C -0.944 1.314 -1.182
C 0.062 -0.956 -1.056
C -1.106 -1.530 -1.346
N -1.321 -2.899 -1.364
H 0.510 1.577 3.271
H 1.986 0.706 2.887
H 0.639 -0.141 3.632
H -0.406 -0.479 1.435
H 2.189 2.183 0.965
H 0.996 0.801 -1.503
H -0.626 2.341 -1.032
H -1.271 1.156 -2.207
H -1.728 1.060 -0.477
H 0.961 -1.514 -0.838
H -1.991 -0.937 -1.522
H -0.491 -3.468 -1.388
H -2.014 -3.211 -2.022

Changing bonds at start, saddle and product (Å; atoms numbered as listed): N4–H15 1.01, 1.38, 2.06; N5–H15 2.41, 1.24, 1.03


C=C(NC(C)C)OC → C=CC.COC(C)=N (loss of propene)

Reactant (Å):
C -1.228 -0.673 -1.180
C 0.062 -0.360 -0.979
N 0.555 0.552 -0.067
C -0.245 0.993 1.063
C 0.453 2.180 1.704
C -0.497 -0.115 2.081
O 1.110 -0.869 -1.678
C 0.799 -1.804 -2.691
H -1.995 -0.233 -0.568
H -1.530 -1.343 -1.964
H 1.526 0.381 0.144
H -1.199 1.332 0.658
H -0.126 2.555 2.547
H 1.433 1.884 2.079
H 0.590 2.983 0.983
H -0.941 -0.987 1.607
H 0.445 -0.416 2.542
H -1.165 0.231 2.870
H 1.748 -2.105 -3.121
H 0.173 -1.352 -3.460
H 0.290 -2.675 -2.275

Transition state (Å), 54.0 kcal/mol above it:
C -1.305 -0.738 -0.889
C -0.180 0.074 -1.115
N -0.192 1.293 -0.635
C -0.364 1.187 1.408
C 1.059 1.514 1.757
C -0.913 -0.067 1.730
O 1.024 -0.438 -1.512
C 1.005 -1.683 -2.194
H -2.256 -0.227 -0.948
H -1.311 -1.769 -1.209
H 0.730 1.708 -0.747
H -1.040 2.028 1.387
H 1.128 1.737 2.824
H 1.716 0.670 1.549
H 1.427 2.386 1.218
H -1.149 -0.635 0.504
H -0.249 -0.796 2.182
H -1.929 -0.086 2.104
H 1.999 -1.813 -2.609
H 0.269 -1.675 -2.999
H 0.789 -2.507 -1.514

Product (Å), at 9.9 kcal/mol:
C -1.697 0.046 -1.463
C -0.489 0.926 -1.396
N -0.596 2.179 -1.238
C 0.013 0.236 1.859
C 1.478 0.529 1.813
C -0.513 -0.921 2.257
O 0.740 0.351 -1.530
C 0.845 -1.068 -1.532
H -2.574 0.673 -1.354
H -1.745 -0.476 -2.417
H 0.331 2.600 -1.220
H -0.649 1.032 1.535
H 1.722 1.386 2.442
H 2.060 -0.325 2.156
H 1.784 0.780 0.797
H -1.681 -0.698 -0.669
H 0.113 -1.738 2.590
H -1.582 -1.077 2.273
H 1.898 -1.281 -1.686
H 0.271 -1.512 -2.342
H 0.528 -1.485 -0.577

Bond lengths, start to saddle to product (Å; atoms in order): N3–C4 1.45, 2.05, 3.71; C6–H16 1.09, 1.37, 3.16; C1–H16 2.82, 1.41, 1.09